Computed reactions and their energies (electronic energies, gas phase; products apart; closed-shell steps only; machine-learned potential, ±0.6 kcal/mol)

product, reaction energy (kcal/mol)

# CC(N)(F)C(=N)CCF
CC(=N)C(=N)CCF.F	12.8
C=C(F)C(=N)CCF.N	26.6
CC(N)(F)C#N.CCF	12.0
CC(=N)F.N=CCCF	19.9

* * *

# F/N=C1/NCNC12NO2
[O-]/[NH+]=C1\NCN\C1=N\F	-13.2
O/N=C1/NCN/C1=N/F	-11.8
FNC1=NCNC12NO2	3.4
C=NC1(/C(N)=N\F)NO1	6.7

* * *

# NCCN(N)C1(C(=O)Br)CO1
NCC[NH+](N)C1(C(=O)Br)[CH-]O1	56.3
C=N.CN(N)C1(C(=O)Br)CO1	24.3